Isomers by computed energy, kcal/mol (gas phase, electronic energies; best shapes found; from a machine-learned potential)

C/C=C(/C)C1CC1=O  0.0
C=C/C(C)=C\C1CO1  3.0 ± 0.3
C/C=C(C)\C=C1\CO1  7.3 ± 0.3
CC1=C[C@]2(CO2)[C@@H]1C  7.5 ± 0.3
CC/C(C)=C/C1=CO1  44.3 ± 0.3

---

CC1NCCCC1=O  0.0
C=CNC(C)C(C)=O  13.7 ± 0.6
C=C1OCCNC1C  21.8 ± 0.6
C=C(OCC)C(C)=N  23.4 ± 0.6
C=CC(=C)OCCN  31.7 ± 0.6
C=COCC/N=C/C  33.9 ± 0.6
C#CC(C)NCCO  47.4 ± 0.6

---

C=C(C)/C=C\[Si](C)(C)C  0.0
CC(C)=C=C[Si](C)(C)C  4.8 ± 0.6
C#C[Si](C)(C)CC(C)C  7.6 ± 0.6
CC(C)=CC1C[Si]1(C)C  16.8 ± 0.6

---

CCN(N)C(=O)NC  0.0
CCN(N)/C(O)=N\C  22.5 ± 0.6
CC[NH+](N)/C([O-])=N/C  28.4 ± 0.6
CCN1NC1(O)NC  37.8 ± 0.6

---

N[C@]1(Cl)CC[C@H](Cl)C1  0.0
N[C@]1(Cl)CCC[C@@H]1Cl  1.6 ± 0.6
NC1[C@@H](Cl)CC[C@@H]1Cl  4.5 ± 0.6

---

C=C(Cl)CBr  0.0
C=C(Br)CCl  0.9 ± 0.3
C/C=C(\Cl)Br  2.2 ± 0.3
ClC1(Br)CC1  11.8 ± 0.3

---

CCCC(CC(C)=O)C(C)=O  0.0
CCCC1=C(C)OC(C)(O)C1  5.3 ± 0.4
C=C1O[C@](C)(O)C[C@H]1CCC  7.1 ± 0.5
CCCC(/C=C(/C)O)C(C)=O  8.2 ± 0.4

---

C[C@]1(N)N=C[C@@H](O)O1  0.0
CC(=N)OC(O)C=N  11.4 ± 0.6
CC(=N)/N=C\C(O)O  11.6 ± 0.6
CC(N)(O)/N=C\C=O  15.4 ± 0.6

---

N=C(CCl)CNN  0.0
NN1CC1(N)CCl  11.0 ± 0.5
N[N-]CC(=[NH2+])CCl  41.3 ± 2.1
NC1(CCl)[CH-]N1[NH3+]  63.9 ± 0.5

---

C/C=C(/CO)C(O)=C(C)C  0.0
C=C(C)/C(O)=C(\CC)CO  0.3 ± 0.4
CCC1(CO)CC(C)=C1O  3.9 ± 0.4